Calculated reaction energies (gas phase, electronic energies; relative to the pair in contact; products in contact; ±1 kcal/mol)

COc1ccc(CS(=O)(=O)Cl)cc1.[C-]#N
→ COc1ccc(CS(=O)[O-])cc1.N#CCl: energy change -3 kcal/mol
→ C=C1C=CC(OC)=CC1C#N.O=S([O-])Cl: energy change -11 kcal/mol
→ COc1ccc(CS(=O)(=O)C#N)cc1.[Cl-]: energy change -3 kcal/mol
→ COc1ccc(CS(=O)Cl)cc1.N#C[O-]: energy change -24 kcal/mol
→ CO[C-]1C=CC(C#N)(CS(=O)(=O)Cl)C=C1: energy change +32 kcal/mol
C=C[O-].CCCS(=O)(=O)Cl
→ C=CO.CCC=S(=O)([O-])Cl: energy change -5 kcal/mol
→ C=COS(=O)(=O)CCC.[Cl-]: energy change -27 kcal/mol
N#Cc1ccc(CS(=O)(=O)Cl)cc1.[Cl-]
→ N#Cc1ccc(CCl)cc1.O=S([O-])Cl: energy change -13 kcal/mol
→ C=S(=O)([O-])Cl.N#Cc1ccc(Cl)cc1: energy change +36 kcal/mol
→ Cl.N#Cc1ccc([CH-]S(=O)(=O)Cl)cc1: energy change +11 kcal/mol
COCS(=O)(=O)Cl.[OH-]
→ COCO.O=S([O-])Cl: energy change -67 kcal/mol